Computed reactions and barriers (gas phase, electronic energies; relative to separate molecules; from a machine-learned potential)

reactant: C[C:1](CCF)=[S:2].OC1=N[CH2:3]C=[CH:4]1
product: C[C@@H:1](CCF)[S:2][C@@H:4]1C=[CH:3]N=C1O
bonds: broken C3-H5; formed C1-H5, S2-C4
reaction energy: -13.6 ± 0.8 kcal/mol
barrier: 25.9 ± 0.8 kcal/mol

reactant: FCCC(=S)[CH3:1].OC1=NC[CH:2]=[CH:3]1
product: OC1=NC[CH2:2][CH:3]1[CH2:1]C(=S)CCF
bonds: broken C1-H4; formed C1-C3, H4-C2
reaction energy: -18.6 ± 0.8 kcal/mol
barrier: 46.2 ± 2.2 kcal/mol